Computed activation energies (electronic energies, gas phase; machine-learned potential)

From NC(O)(CC(=O)O)Cc1ccccc1
- N.O=C(O)CC(=O)Cc1ccccc1: barrier 1.68 ± 0.04 eV
- N[C@]1(CC(=O)O)C[C@H]2C=CC=C[C@@H]2O1: barrier 3.92 ± 0.04 eV
- Cc1ccccc1.N=C(O)CC(=O)O: barrier 4.22 ± 0.04 eV


From COc1ccc(CC(N)(O)OC)cc1
- COC(=N)Cc1ccc(OC)cc1.O: barrier 2.24 ± 0.04 eV
- COC(N)=O.COc1ccc(C)cc1: barrier 3.09 ± 0.04 eV


From CCC(N)O
- CCC=O.N: barrier 1.82 ± 0.02 eV
- CCC=N.O: barrier 2.35 ± 0.02 eV
- C/C=C\N.O: barrier 2.56 ± 0.02 eV
- C/C=C/N.O: barrier 2.60 ± 0.02 eV
- C/C=C/O.N: barrier 3.20 ± 0.02 eV
- CC.NC=O: barrier 3.50 ± 0.02 eV
- C/C=C\O.N: barrier 3.51 ± 0.02 eV